Calculated reactions (gas phase, no zero-point energy; relative to separate molecules; closed-shell steps only; machine-learned potential)

BrCCC1=NC1
- Br.C=CC1=NC1: Ea = 249 ± 2 kJ/mol
- [C-]#[N+]CCCBr: Ea = 292 ± 2 kJ/mol
- CC(Br)C1=NC1: Ea = 316 ± 2 kJ/mol
- CN=C=CCBr: Ea = 345 ± 2 kJ/mol
O=C1[C@@H](Cl)C[SiH2][C@]12NNO2
- N=[NH+][C@@]1([O-])[SiH2]C[C@H](Cl)C1=O: Ea = 77 ± 3 kJ/mol
- N=N.O=C1[SiH2]CC(Cl)C1=O: Ea = 95 ± 9 kJ/mol
- O=C1/C(=[NH+]/N[O-])[SiH2]CC1Cl: Ea = 154 ± 9 kJ/mol
- O=C1/C(=[NH+]\N[O-])[SiH2]CC1Cl: Ea = 179 ± 9 kJ/mol
NN[C@@H]1N[C@@H]1O
- N/N=C/C(N)O: Ea = 144 ± 2 kJ/mol
- NNC(N)C=O: Ea = 180 ± 2 kJ/mol
- NNC1C=N1.O: Ea = 280 ± 2 kJ/mol
C=CC(=C)OC.C=CCCS
- COC1=CCC(CCS)CC1: Ea = 112 ± 3 kJ/mol
- COC1=CCCC(CCS)C1: Ea = 115 ± 3 kJ/mol
- C=CCCSC(C)(C=C)OC: Ea = 158 ± 3 kJ/mol
- C=C=C(CC(C)CCS)OC: Ea = 207 ± 3 kJ/mol
FC1=C=CC=C1S
- FC1=C=CCC1=S: Ea = 179 ± 9 kJ/mol
- FC1=CC=CC1=S: Ea = 200 ± 9 kJ/mol
- FC1=C(S)C=C=C1: Ea = 246 ± 9 kJ/mol
- FC1(S)C#CC=C1: Ea = 297 ± 9 kJ/mol
- F[SH+][c-]1c#ccc1: Ea = 319 ± 9 kJ/mol
SCCl.[N-]=[N+]=N
- N/N=N\SCCl: Ea = 111 ± 2 kJ/mol
- C=S.Cl.[N-]=[N+]=N: Ea = 158 ± 2 kJ/mol
- N=[N+]=NCCl.[SH-]: Ea = 330 ± 9 kJ/mol